Calculated relative energies of isomers, kcal/mol (electronic energies, gas phase; best shapes found; from a machine-learned potential, ±0.8 kcal/mol)

isomer,energy
C=C=NC[C@H](C)[C@@H](C)S,0
C=C1N[C@@H]1[C@H](C)[C@@H](C)S,12
C=[C-]/[NH+]=C/[C@H](C)[C@@H](C)S,43

isomer,energy
CS(=O)CC(=O)NCCC(=O)O,0
CS(=O)C/C(O)=N/CCC(=O)O,14
C[S+](O)/C=C(\[O-])NCCC(=O)O,19
C[S+](O)/C=C(/[O-])NCCC(=O)O,28
CS(=O)CC(=O)NCC=C(O)O,28
[CH2-][S+](O)CC(=O)NCCC(=O)O,30
[CH2-][S+]1CC(O)(NCCC(=O)O)O1,47